Computed reactions, easiest found (gas phase, electronic energies; relative to separate molecules; ±0.8 kcal/mol)

{"reactant": "C=CC/C=C\\C#N.C=CC=C", "reactions_kcal_mol": [{"product": "C=CC[C@H]1CC=CC[C@H]1C#N", "barrier": 22.2, "reaction_energy": -42.9, "type": "[4+2] cycloaddition"}, {"product": "N#C/C=C\\CC1CC=CCC1", "barrier": 23.7, "reaction_energy": -44.9, "type": "[4+2] cycloaddition"}, {"product": "C=C=CCC(C#N)CCC=C", "barrier": 45.9, "reaction_energy": -9.0, "type": "addition"}]}